Easiest reactions found, calculated (gas phase, no zero-point energy; reactants and products apart; closed-shell steps only; machine-learned potential)

reaction, barrier, reaction energy (kcal/mol)
CC1NCNCO1>>C/C=N/CNCO,59 ± 1,9 ± 1
CC1NCNCO1>>[CH]NCNC(C)O,62 ± 1,46 ± 1
CC1NCNCO1>>C=NCNC(C)O,63 ± 1,11 ± 1
CC1NCNCO1>>C=NCOC(C)N,64 ± 1,16 ± 1
CC1NCNCO1>>C=NC(C)OCN,64 ± 1,15 ± 1
CC1NCNCO1>>C=CNCNCO,68 ± 1,17 ± 1
CC1NCNCO1>>C=COCNCN,81 ± 1,21 ± 1
O=C=C1N=C[C@H]2N[C@@H]12>>O=C=C1C=[NH+]C=C[N-]1,28 ± 2,9 ± 1
O=C=C1N=C[C@H]2N[C@@H]12>>O=C=C1C=NC=CN1,59 ± 1,-9 ± 1
O=C=C1N=C[C@H]2N[C@@H]12>>O=C=C1[C]NCC=N1,69 ± 1,11 ± 1
C/N=C(\CO)OCS>>C/[NH+]=C(\CO)OC[S-],14 ± 1,13 ± 1
C/N=C(\CO)OCS>>C/N=C(/O)CO.C=S,51 ± 1,17 ± 1
C/N=C(\CO)OCS>>CN(CS)C(=O)CO,54 ± 1,-19 ± 1
O=C1SOS[C@H]2O[C@@]12P>>O=S1OC(=S)C2(P)OC12,35 ± 2,-5 ± 1
O=C1SOS[C@H]2O[C@@]12P>>O=C1SOSC(P)C1=O,42 ± 1,-20 ± 1
O=C1SOS[C@H]2O[C@@]12P>>O=C1SOSC(O)C1=P,49 ± 1,-14 ± 1
O=C1SOS[C@H]2O[C@@]12P>>O=C1SOSC=C1OP,50 ± 2,-20 ± 1
O=C1SOS[C@H]2O[C@@]12P>>O=c1sosocc1P,55 ± 2,-6 ± 1
O=C1SOS[C@H]2O[C@@]12P>>POC1=C2OC2SOS1,63 ± 1,30 ± 1
O=C1SOS[C@H]2O[C@@]12P>>O=C1SOSCOC1=P,81 ± 1,-3 ± 1
C=C=CC(C)=O.CN1C=NCN1>>C=C(CC(C)=O)C1N=CNN1C,36 ± 1,-37 ± 1
CC[C@H]1CN1O[C@@H](C)Br>>C=NC(Br)CC.CC=O,49 ± 1,-30 ± 1
CC[C@H]1CN1O[C@@H](C)Br>>C=N[C@H](CC)O[C@@H](C)Br,57 ± 1,-41 ± 1
CC[C@H]1CN1O[C@@H](C)Br>>CC/C(C)=N\OC(C)Br,59 ± 2,-25 ± 1
CNN(C)C=S.O/C=C/CCO>>CNN(C)[C@H](S)[C@@H](C=O)CCO,36 ± 1,-11 ± 1
CNN(C)C=S.O/C=C/CCO>>CNN(C)CSC(C=O)CCO,38 ± 1,-7 ± 1
CC1=C2C(=N)CCC12CBr>>C/C=C1/C(=N)CC=C1CBr,60 ± 1,-46 ± 1
CC1=C2C(=N)CCC12CBr>>C=C=C1C(=N)CCC1CBr,72 ± 1,-29 ± 1
CC1=C2C(=N)CCC12CBr>>CC1=CC1(CBr)CCC#N,73 ± 1,-13 ± 1
CC1=C2C(=N)CCC12CBr>>CC1=C2C(N)=CCC12CBr,76 ± 1,7 ± 1
CC1=C2C(=N)CCC12CBr>>CCC1(CBr)C(C)=C1C#N,91 ± 1,-15 ± 1